Loss of methanol, calculated barrier and reaction energy (gas phase, no zero-point energy; products apart; closed-shell steps only; ±0.6 kcal/mol)

(barrier, reaction energy; kcal/mol)
CO[C@@H](O)[C@H](N)NO | CO.NC(C=O)NO | 53.0 | 18.4
C=C/C(=N/O)C(=C)OC | C=C=C(C=C)N=O.CO | 58.3 | 48.0
CC#CC(C)(C[SiH3])OC | C=C=C=C(C)C[SiH3].CO | 71.8 | 24.8
CC#CC(C)(C[SiH3])OC | C=C(C#CC)C[SiH3].CO | 63.8 | 15.0
CC[C@@H](C)CN[C@@H](N)OC | CCC(C)CNC=N.CO | 43.3 | 7.7
CC[C@@H](C)CN[C@@H](N)OC | CCC(C)C/N=C\N.CO | 42.4 | 9.3
CON(C)C(C)(C=S)SC | C=NC(C)(C=S)SC.CO | 62.3 | -16.0
C/N=N\PC(N)OC | C/N=N\P=C/N.CO | 39.3 | 4.2
CBCCOC | C=CBC.CO | 52.3 | 14.0
COCNC=O | C=NC=O.CO | 56.4 | 30.2
CC(OCO)S[SiH3] | CC1O[SiH2]S1.CO | 68.2 | -12.4
COC(=O)C(N)N | CO.NC(N)=C=O | 83.9 | 48.1